Computed barriers and reaction energies (gas phase, electronic energies; relative to separate molecules; products apart, ions in contact; closed-shell steps only)

S/[CH:4]=C\[O:3][CH2:2][CH3:1]>>S[CH2:4]C=[O:3].[CH2:1]=[CH2:2]
broken C1-H5, C2-O3; formed C4-H5
ΔE +49 ± 2 kJ/mol; barrier 203 ± 2 kJ/mol

CCO/[CH:1]=C\[SH:2]>>CCO[CH2:1]C=[S:2]
broken S2-H3; formed C1-H3
ΔE +19 ± 2 kJ/mol; barrier 320 ± 2 kJ/mol

N[C:1]1=[C:2]=CN=C1.S=[C:3]=[C:4]1CCC1>>N[C:1]12C=NC=[C:2]1[C:3](=S)[C:4]21CCC1
formed C1-C4, C2-C3
ΔE -307 ± 4 kJ/mol; barrier 20 ± 4 kJ/mol

NC1=C=CN=[CH:1]1.S=C=C1CC[CH2:2]1>>NC1=C=C[N-][CH2:1]1.[S+]#CC1=[CH:2]CC1
broken C2-H3; formed C1-H3
ΔE +7 ± 9 kJ/mol; barrier 89 ± 9 kJ/mol

Nc1ccc(C2C[CH2:1][N:2]=N2)cc1>>Nc1ccc(C2C[CH:1]=[NH+:2][N-]2)cc1
broken C1-H3; formed N2-H3
ΔE +95 ± 4 kJ/mol; barrier 284 ± 4 kJ/mol

c1cc([NH2:2])[cH:1]cc1C1CCN=N1>>C1=CC(=[NH:2])[CH2:1]C=C1C1CCN=N1
broken N2-H3; formed C1-H3
ΔE +113 ± 4 kJ/mol; barrier 341 ± 4 kJ/mol

C[C@@H]1CN[C@@H:1]2C=CN=[C:2]12>>C[C@@H]1CN[C:1]2=CC=N[C@H:2]12
broken C1-H3; formed C2-H3
ΔE -40 ± 3 kJ/mol; barrier 94 ± 3 kJ/mol

C[C@@H]1CN[C@H:1]2C1=NC=[CH:2]2>>CC1CN[C:1]2=C1N=C[CH2:2]2
broken C1-H3; formed C2-H3
ΔE -13 ± 3 kJ/mol; barrier 128 ± 3 kJ/mol

C[C@@H]1C[NH:1][C@@H]2[CH:2]=CN=[C:3]12>>C[C@@H]1C[N:1]2[C@@H]3[CH2:2]C=N[C@@:3]132
broken N1-H4; formed N1-C3, C2-H4
ΔE +94 ± 3 kJ/mol; barrier 272 ± 3 kJ/mol

C[C@@H]1C[NH:1][C@@H]2C=C[N:2]=[C:3]21>>C[C@@H]1C[N:1]2[C@@H]3C=C[NH:2][C@:3]312
broken N1-H4; formed N1-C3, N2-H4
ΔE +108 ± 3 kJ/mol; barrier 348 ± 3 kJ/mol

NC[C:1]#[C:2]CCN=[C:3]=N[NH2:4]>>NC[C:1]1=[C:2]2CCN=[C:3]2[N-][NH2+:4]1
formed C1-N4, C2-C3
ΔE -71 ± 3 kJ/mol; barrier 89 ± 3 kJ/mol

NCC#CCCN=[C:1]=[N:2][NH2:3]>>NCC#CCCN=[C:1]1[NH:2][NH:3]1
broken N3-H4; formed C1-N3, N2-H4
ΔE +70 ± 3 kJ/mol; barrier 256 ± 3 kJ/mol

NC[C:1]#[C:2]C[CH2:3]N=C=NN>>NC/[CH:1]=[C:2]1\C[CH:3]1N=C=NN
broken C3-H4; formed C1-H4, C2-C3
ΔE +44 ± 3 kJ/mol; barrier 343 ± 9 kJ/mol

NC(F)[N:1]1[CH2:2][O:3][N:4]=[N:5]1>>NC(F)[NH:1][CH:2]=[O:3].[N:4]#[N:5]
broken N1-N5, C2-H6, O3-N4; formed N1-H6
ΔE -377 ± 2 kJ/mol; barrier 118 ± 2 kJ/mol

C1ON=NN1[CH:2]([NH2:1])[F:3]>>C1ON=NN1[CH:2]=[NH:1].[FH:3]
broken N1-H4, C2-F3; formed F3-H4
ΔE +52 ± 2 kJ/mol; barrier 152 ± 2 kJ/mol

F[CH:2]([NH2:1])[N:3]1CO[N:4]=N1>>C1O[NH:4]N=[N:3]1.F[CH:2]=[NH:1]
broken N1-H5, C2-N3; formed N4-H5
ΔE +127 ± 2 kJ/mol; barrier 222 ± 3 kJ/mol

F[CH:2]([NH2:1])[N:3]1CON=N1>>C1ON=N[NH:3]1.F[CH:2]=[NH:1]
broken N1-H4, C2-N3; formed N3-H4
ΔE +79 ± 2 kJ/mol; barrier 263 ± 2 kJ/mol